Isomers, calculated energies in kJ/mol (electronic energies, gas phase; best shapes found; from a machine-learned potential, ±2 kJ/mol)

| isomer | energy |
|---|---|
| C[C@H]1C=C[Si@H](C)S1 | 0 |
| CCC1=C[SiH2]CS1 | 97 |
| CC1C=C[SiH2]CS1 | 120 |
| C/C=C\C[SiH2]C=S | 210 |
| C#CC(C)SC[SiH3] | 290 |

| isomer | energy |
|---|---|
| NCc1ccns1 | 0 |
| N=C1CC(=S)CN1 | 27 |
| N#CC/C(S)=C\N | 44 |
| N#C/C=C(/S)CN | 47 |
| N#CCC(=S)CN | 59 |
| N#CCC1(S)CN1 | 105 |
| C=C=NC(=S)CN | 165 |
| NCC(=S)C1C=N1 | 218 |